Calculated reactions, lowest barriers found (gas phase, electronic energies; reactants and products apart; closed-shell steps only; from a machine-learned potential)

CC1=NBC(C)N1O
  C/C=N/C(C)=N\BO   activation energy 154 ± 2 kJ/mol, reaction energy -254 ± 2 kJ/mol
  C[C@@H]1BN[C@@]2(C)ON12   activation energy 256 ± 3 kJ/mol, reaction energy -18 ± 2 kJ/mol
  C=C1NBC(C)N1O   activation energy 258 ± 2 kJ/mol, reaction energy -25 ± 2 kJ/mol
  CC1=NC(C)=NB1.O   activation energy 266 ± 2 kJ/mol, reaction energy -42 ± 3 kJ/mol
  CCB=N/C(C)=N/O   activation energy 274 ± 3 kJ/mol, reaction energy -25 ± 2 kJ/mol

C/N=C(/C)C=O
  C=N/C(C)=C\O   activation energy 149 ± 2 kJ/mol, reaction energy -3 ± 2 kJ/mol
  C=NC1(C)CO1   activation energy 256 ± 2 kJ/mol, reaction energy 66 ± 2 kJ/mol
  C=[NH+]/C(C)=C\[O-]   activation energy 262 ± 2 kJ/mol, reaction energy 34 ± 2 kJ/mol
  C=C(C=O)NC   activation energy 268 ± 2 kJ/mol, reaction energy -25 ± 2 kJ/mol
  C=NC(C)=C=O.[H][H]   activation energy 280 ± 2 kJ/mol, reaction energy 162 ± 2 kJ/mol

CC(N)PO.NOC1=CCP1
  C[C@@H](N[C@]1(ON)CCP1)PO   activation energy 241 ± 4 kJ/mol, reaction energy -96 ± 3 kJ/mol

COP(=O)(OC)OCC1CO1
  COP12(OC)OCC(CO1)O2   activation energy 247 ± 3 kJ/mol, reaction energy -5 ± 3 kJ/mol
  COP(=O)(OC)OCC(C)=O   activation energy 261 ± 9 kJ/mol, reaction energy -119 ± 3 kJ/mol
  COP(=O)(OC)O/C=C/CO   activation energy 272 ± 3 kJ/mol, reaction energy -47 ± 3 kJ/mol
  COP(=O)([O-])OCC1C[O+]1C   activation energy 323 ± 3 kJ/mol, reaction energy 165 ± 3 kJ/mol

N[C@@]12COC[C@@H](C1)C2=S
  [NH2+]=C1COC[C@H]2C[C@@]12[S-]   activation energy 85 ± 3 kJ/mol, reaction energy 50 ± 3 kJ/mol
  [NH2+]=C1COCC=C([S-])C1   activation energy 180 ± 3 kJ/mol, reaction energy 62 ± 3 kJ/mol
  NC1(C=S)CC=COC1   activation energy 240 ± 3 kJ/mol, reaction energy -23 ± 3 kJ/mol
  NC1=COCC(C=S)C1   activation energy 245 ± 3 kJ/mol, reaction energy -21 ± 3 kJ/mol
  N[C@]12COC[C@@]1(C=S)C2   activation energy 341 ± 3 kJ/mol, reaction energy 5 ± 3 kJ/mol
  N=C1COCC(C=S)C1   activation energy 363 ± 3 kJ/mol, reaction energy -22 ± 3 kJ/mol
  CC1COCC(=N)C1=S   activation energy 372 ± 3 kJ/mol, reaction energy -42 ± 3 kJ/mol

C/N=C(/CF)C(C)(C)C
  CN/C(=C/F)C(C)(C)C   activation energy 251 ± 3 kJ/mol, reaction energy 9 ± 3 kJ/mol
  C.C=NC(CF)=C(C)C   activation energy 336 ± 3 kJ/mol, reaction energy 64 ± 3 kJ/mol

C/N=C/CP(C)C
  C=CNC.C=PC   activation energy 175 ± 2 kJ/mol, reaction energy 145 ± 2 kJ/mol
  CN/C=C\P(C)C   activation energy 275 ± 2 kJ/mol, reaction energy 9 ± 2 kJ/mol

CCC1CC=COCC1
  C=CC(CC)CCC=O   activation energy 219 ± 2 kJ/mol, reaction energy 8 ± 2 kJ/mol
  CC[C@@H]1CC[C@H](C=O)C1   activation energy 273 ± 8 kJ/mol, reaction energy -68 ± 2 kJ/mol
  C=CCOCC/C=C\C   activation energy 332 ± 2 kJ/mol, reaction energy 92 ± 2 kJ/mol
  C1C[C@@H]2CC[C@H](CO1)C2   activation energy 438 ± 2 kJ/mol, reaction energy -49 ± 2 kJ/mol
  C=C(CC)C/C=C\[OH+][CH2-]   activation energy 463 ± 2 kJ/mol, reaction energy 429 ± 2 kJ/mol